Isomers by computed energy, eV (gas phase, electronic energies; best shapes found; from a machine-learned potential)

CC1=C(CO)CCC1 < C[C@@H]1CCC[C@]12CO2 < C[C@@]12CC[C@@H]1[C@@H]2CO
0.00, 0.55 ± 0.01, 1.35 ± 0.01

NCCNC(=O)[O-] < NCC/N=C(\[O-])O < N[CH-]CNC(=O)O
0.00, 0.47 ± 0.02, 2.49 ± 0.02

C=C1CCCC(CO)C1=C < C=C[C@@H]1COC[C@H](C)C1=C < C=CC(CO)C(=C)C(=C)C
0.00, 0.40 ± 0.02, 0.85 ± 0.02

CCCO[SiH2]C(C)=O < C=C(O)[SiH2]OCCC < CCCO/[SiH]=C(\C)O
0.00, 0.25 ± 0.02, 1.37 ± 0.02

C=C1C=C(N)CCC1 < CC1=CC(N)=CCC1 < NC12C=C(CCC1)C2 < C=C1[CH-]C([NH3+])=CCC1
0.00, 0.10 ± 0.02, 2.55 ± 0.02, 2.76 ± 0.03

CN(C)C(ON=O)c1ccccc1 < CN(C)C(c1ccccc1)[N+](=O)[O-] < CN1CON(O)C1c1ccccc1 < CN(C)/C(c1ccccc1)=[N+](\[O-])O
0.00, 0.04 ± 0.04, 0.35 ± 0.04, 0.58 ± 0.04

C=CCC(COC)c1ccccc1 < COC[C@@]1(c2ccccc2)C[C@H]1C < COCC1=C2C=CC=CC2CCC1 < C=CCC1C=CC=C/C1=C/COC
0.00, 0.13 ± 0.02, 0.35 ± 0.03, 1.32 ± 0.02

C[C@@H]1CC[C@](C)(N)O1 < CC(=N)CCC(C)O < C/C(N)=C\CC(C)O
0.00, 0.33 ± 0.02, 0.51 ± 0.02

N#C/C=C/ON=O < N#C/C=C/[N+](=O)[O-] < N#CC1C=[N+]([O-])O1 < N#CC=C=[N+]([O-])O
0.00, 0.21 ± 0.02, 1.24 ± 0.02, 1.89 ± 0.02

NC(S)c1ccccc1 < [NH3+]C([S-])c1ccccc1 < N[C@@H]1S[C@@]12C=CC=CC2
0.00, 0.91 ± 0.03, 1.13 ± 0.03